[1,3] hydrogen shift, calculated (electronic energies, gas phase; closed-shell steps only; from a machine-learned potential, ±0.5 kcal/mol)

(reaction energy; kcal/mol)
[O-]CC(Cl)Cl | OC[C-](Cl)Cl | 9.2
COCC(Cl)C[O-] | COC[C-](Cl)CO | 16.7
CC(=S)/N=C\Br | C=C(S)/N=C\Br | 9.5
CC(C)=NC(Cl)(Cl)N=O | C=C(C)NC(Cl)(Cl)N=O | 1.9
CS(=O)([O-])=CC=O | CS([O-])(O)#CC=O | 61.2
COCOC/C=C/N | COCOCCC=N | 1.7